Calculated reactions (gas phase, no zero-point energy; relative to separate molecules; products apart, ions in contact; closed-shell steps only)

C#CC(=[O:1])[CH2:2][P:3](Cl)[CH3:4]>>C#CC([OH:1])=[CH2:2].Cl[P:3]=[CH2:4]
broken C2–P3, C4–H5; formed O1–H5
reaction energy +36.3 ± 0.6 kcal/mol   Ea = 47.3 ± 0.6 kcal/mol

C#CC(=[O:1])[CH2:2]P(C)Cl>>C#C/C([OH:1])=[CH:2]/P(C)Cl
broken C2–H3; formed O1–H3
reaction energy +5.4 ± 0.6 kcal/mol   Ea = 60.4 ± 0.6 kcal/mol

O=C(CP(Cl)[CH3:3])[C:2]#[CH:1]>>O=C1CP(Cl)[CH2:3][C:2]1=[CH2:1]
broken C3–H4; formed C1–H4, C2–C3
reaction energy -36.2 ± 0.6 kcal/mol   Ea = 64.7 ± 2.1 kcal/mol

CO[C:1](O/C(C)=C\[SH:3])=[O:2]>>CO[C:1]1([OH:2])OC(C)=C[S:3]1
broken S3–H4; formed C1–S3, O2–H4
reaction energy +8.9 ± 0.6 kcal/mol   Ea = 33.6 ± 0.6 kcal/mol

C/C(=C/[SH:3])O[C:2](=O)[O:1]C>>C[OH:1].Cc1c[s:3][c:2](=O)o1
broken O1–C2, S3–H4; formed O1–H4, C2–S3
reaction energy +4.7 ± 0.6 kcal/mol   Ea = 46.1 ± 0.6 kcal/mol

COC(=[O:1])[O:2]/[C:3](=C\S)[CH3:4]>>COC([OH:1])=[O:2].SC=[C:3]=[CH2:4]
broken O2–C3, C4–H5; formed O1–H5
reaction energy +29.6 ± 0.6 kcal/mol   Ea = 60.0 ± 0.6 kcal/mol

CO[C:1](=O)[O:2]/C(C)=C\[SH:3]>>CC(C=[S:3])=[O:2].CO[CH:1]=O
broken C1–O2, S3–H4; formed C1–H4
reaction energy +19.6 ± 0.6 kcal/mol   Ea = 61.3 ± 0.6 kcal/mol

CCN(C)CO[C:1](C)([OH:2])[S:3]C>>CCN(C)CO[C:1](C)=[O:2].C[SH:3]
broken C1–S3, O2–H4; formed S3–H4
reaction energy -4.7 ± 0.8 kcal/mol   Ea = 33.2 ± 0.8 kcal/mol

CCN(C)C[O:1][C:2](C)(SC)[OH:3]>>CCN(C)C[OH:1].CS[C:2](C)=[O:3]
broken O1–C2, O3–H4; formed O1–H4
reaction energy +0.2 ± 0.8 kcal/mol   Ea = 48.1 ± 0.8 kcal/mol

CCN(C)[CH2:1][O:2][C:3](C)(O)[S:4]C>>CC[N+](C)=[CH2:1].C[C:3](O)=[O:2].C[S-:4]
broken C1–O2, C3–S4
reaction energy +54.8 ± 2.1 kcal/mol   Ea = 63.9 ± 2.1 kcal/mol

CCN(C)CO[C:1](SC)([CH3:2])[OH:3]>>CCN(C)CO[C:1](SC)=[CH2:2].[OH2:3]
broken C1–O3, C2–H4; formed O3–H4
reaction energy +20.4 ± 0.8 kcal/mol   Ea = 65.6 ± 0.8 kcal/mol

CCN(C)CO[C:1](SC)([CH3:2])[OH:3]>>CCN(C)CO[C:1](SC)=[O:3].[CH4:2]
broken C1–C2, O3–H4; formed C2–H4
reaction energy -9.5 ± 0.8 kcal/mol   Ea = 84.7 ± 0.8 kcal/mol

CS[C:3](C)(O)[O:2]CN(C)C[CH3:1]>>CS[C:3](C)(O)[CH2:1]CN(C)C[OH:2]
broken C1–H4, O2–C3; formed C1–C3, O2–H4
reaction energy -1.5 ± 0.8 kcal/mol   Ea = 93.6 ± 0.8 kcal/mol

C#CC(=[CH2:1])[CH2:2][O:3]/C=[CH:4]\C#C>>C#CC([CH2:1][CH:4](C#C)C=[O:3])=[CH2:2]
broken C2–O3; formed C1–C4
reaction energy -13.1 ± 0.4 kcal/mol   Ea = 34.3 ± 0.4 kcal/mol

C#C/C=C\O[CH2:1]C(=C)[C:2]#[CH:3]>>C#C/C=C\O[CH:1]1C(=C)[C:2]1=[CH2:3]
broken C1–H4; formed C1–C2, C3–H4
reaction energy +17.3 ± 0.4 kcal/mol   Ea = 82.0 ± 2.0 kcal/mol

CBC[N:1]1[S:2][C@@H:3]2C[C@H:4]12>>CBC/[N:1]=[CH:4]/C[CH:3]=[S:2]
broken N1–S2, C3–C4
reaction energy -28.8 ± 0.6 kcal/mol   Ea = 23.4 ± 0.6 kcal/mol

CSCN=[C:1]=N.C[S+](C)[CH2-:2]>>CSC/N=[C:1](/[NH-])[CH2:2][S+](C)C
formed C1–C2
reaction energy -22.6 ± 0.7 kcal/mol   Ea = 9.7 ± 0.7 kcal/mol

CC1=[CH:3][O:4][C:5]1=S.CN1[S:1][CH:2]1CCl>>CC([C@@H:3]1[S:1]N(C)[C@H:2](CCl)[O:4]1)=[C:5]=S
broken S1–C2, O4–C5; formed S1–C3, C2–O4
reaction energy -40.8 ± 0.8 kcal/mol   Ea = 29.4 ± 0.8 kcal/mol

C[C:2]1=[CH:3]OC1=S.ClCC1SN1[CH3:1]>>C[C@@H:2]1C(=S)O[C@H:3]1[CH2:1]N1S[C@H]1CCl
broken C1–H4; formed C1–C3, H4–C2
reaction energy -40.7 ± 0.8 kcal/mol   Ea = 66.8 ± 0.8 kcal/mol

O/[CH:4]=C/[O:3][CH2:2]C(Br)=[CH2:1]>>O[CH:4](C=[O:3])[CH2:1]C(Br)=[CH2:2]
broken C2–O3; formed C1–C4
reaction energy -23.4 ± 0.6 kcal/mol   Ea = 25.8 ± 0.6 kcal/mol

C=C(Br)CO/[CH:1]=C/[OH:2]>>C=C(Br)CO[CH2:1]C=[O:2]
broken O2–H3; formed C1–H3
reaction energy -9.1 ± 0.6 kcal/mol   Ea = 61.2 ± 0.6 kcal/mol

O/[CH:4]=[CH:3]/O[CH2:2]C(Br)=[CH2:1]>>O[CH:4]1[CH2:1]C(Br)=[CH:2]O[CH2:3]1
broken C2–H5; formed C1–C4, C3–H5
reaction energy -27.1 ± 0.6 kcal/mol   Ea = 65.2 ± 0.6 kcal/mol

C1=C[CH:1]([Br:3])[CH2:2]O1>>[BrH:3].c1c[cH:1][cH:2]o1
broken C1–Br3, C2–H4; formed Br3–H4
reaction energy +3.1 ± 0.5 kcal/mol   Ea = 31.2 ± 0.4 kcal/mol

C1=[CH:1]OC[CH:2]1[Br:3]>>C1=[CH:2]CO[CH:1]1[Br:3]
broken C2–Br3; formed C1–Br3
reaction energy +0.2 ± 0.4 kcal/mol   Ea = 31.3 ± 0.5 kcal/mol

C1=C[CH:1]([Br:3])[CH2:2]O1>>C1=C[CH2:1][CH:2]([Br:3])O1
broken C1–Br3, C2–H4; formed C1–H4, C2–Br3
reaction energy -0.4 ± 0.4 kcal/mol   Ea = 56.9 ± 0.4 kcal/mol

Br[CH:2]1C=C[O:1][CH2:3]1>>Br/[C:2](=C/C=[O:1])[CH3:3]
broken O1–C3, C2–H4; formed C3–H4
reaction energy -0.6 ± 0.5 kcal/mol   Ea = 70.3 ± 0.5 kcal/mol

N=[C:1]=C=[C:2]1C(=O)C(=S)[CH:4]=N[O:3]1>>N=[C:1]1C#[C:2]C(=O)C(=S)[CH:4]1N=[O:3]
broken C2–O3; formed C1–C4
reaction energy +36.1 ± 0.8 kcal/mol   Ea = 67.4 ± 0.8 kcal/mol

O=C1C(=S)C=NOC1=[C:2]=C=[NH:1]>>O=C1C(=S)C=NO/C1=[CH:2]\C#[N:1]
broken N1–H3; formed C2–H3
reaction energy -36.8 ± 0.8 kcal/mol   Ea = 69.8 ± 0.8 kcal/mol

COC(=S)[C:1]1([Br:2])S[NH:3]1>>COC(=S)[C:1]1=[N:3]S1.[BrH:2]
broken C1–Br2, N3–H4; formed Br2–H4
reaction energy +23.2 ± 0.6 kcal/mol   Ea = 44.4 ± 0.6 kcal/mol

COC(=S)[C:1]1([Br:2])[NH:3][S:4]1>>COC(=S)[C:1](=[NH:3])[S:4][Br:2]
broken C1–Br2, N3–S4; formed Br2–S4
reaction energy -21.6 ± 0.6 kcal/mol   Ea = 47.4 ± 2.1 kcal/mol

CO[C:1](C1(Br)S[NH:3]1)=[S:2]>>CO[C@@:1]1([SH:2])[C@]2(Br)S[N:3]21
broken N3–H4; formed C1–N3, S2–H4
reaction energy +34.4 ± 0.6 kcal/mol   Ea = 48.8 ± 2.1 kcal/mol

BrC1(C([O:2][CH3:1])=[S:3])NS1>>BrC1(C(=[O:2])[S:3][CH3:1])NS1
broken C1–O2; formed C1–S3
reaction energy -13.4 ± 0.6 kcal/mol   Ea = 51.9 ± 0.6 kcal/mol

C=C(F)C(C1=[N:2]OO1)=[S:1].COC([NH2:3])=[S:4]>>C=C(F)/C(=C1/OO[NH:2]1)[S:1][S:4]C(OC)=[NH:3]
broken N3–H5; formed S1–S4, N2–H5
reaction energy +2.3 ± 1.0 kcal/mol   Ea = 28.4 ± 1.0 kcal/mol

COC([NH2:3])=[S:4].F[C:2](C(=S)C1=NOO1)=[CH2:1]>>COC(=[NH:3])[S:4][CH2:1][CH:2](F)C(=S)C1=NOO1
broken N3–H5; formed C1–S4, C2–H5
reaction energy -8.5 ± 1.0 kcal/mol   Ea = 38.3 ± 1.0 kcal/mol

COC([NH2:3])=[S:4].F[C:2](C(=S)C1=NOO1)=[CH2:1]>>COC(=[NH:3])[S:4][C:2](F)(C(=S)C1=NOO1)[CH3:1]
broken N3–H5; formed C1–H5, C2–S4
reaction energy -4.8 ± 1.0 kcal/mol   Ea = 40.8 ± 1.0 kcal/mol

C=C(F)[C:1](C1=NOO1)=[S:2].COC(=S)[NH2:3]>>C=C(F)[CH:1](C1=NOO1)[S:2][NH:3]C(=S)OC
broken N3–H4; formed C1–H4, S2–N3
reaction energy -3.7 ± 1.0 kcal/mol   Ea = 47.6 ± 1.0 kcal/mol